Computed reactions, easiest found (gas phase, electronic energies; products apart; machine-learned potential)

reactant: CC/C(C)=C/N[C@@H]1N[C@@H]1C
product: CC/C(C)=C/N=C/C(C)N
barrier: 184 ± 9 kJ/mol
reaction energy: -77 ± 3 kJ/mol

reactant: CC/C(C)=C/N[C@@H]1N[C@@H]1C
product: CC/C(C)=C/N.CC1C=N1
barrier: 264 ± 3 kJ/mol
reaction energy: 115 ± 3 kJ/mol

reactant: CC/C(C)=C/N[C@@H]1N[C@@H]1C
product: C=C(C=N)CC.CC1CN1
barrier: 341 ± 3 kJ/mol
reaction energy: 66 ± 3 kJ/mol